Isomers by computed energy, kcal/mol (gas phase, no zero-point energy; best shapes found; ±0.5 kcal/mol)

C/N=C1\N[C@H](C)[C@H]2CC[C@@H]12 < C/N=C1\NCC[C@H]2CC[C@@H]12 < C=C[C@H]1CC[C@H]1C(=N)NC < CN/C1=C\CC/C=C/CN1
0, 1, 13, 38

CC1=CC=NN=C(F)C1 < CC1=CC(F)=NNC=C1 < CC1=CCN=NC(F)=C1 < C[C@]12C=CN=N[C@@]1(F)C2 < C[C@]12C[C@]3(F)N=N[C@H]1[C@H]23
0, 3, 10, 19, 23

O=C1CCC=CC1O < OC1=CCC=CC1O < O=C1CCC[C@H]2O[C@@H]12 < C=CCCC(=O)C=O < O[C@H]1[C@@H]2C=CC[C@]12O < C=C[C@H]1OC(=C)[C@@H]1O < O=C/C=C\CC[C]O
0, 8, 12, 18, 27, 42, 67

C=NC(C)C=S < C=CC1NCS1 < C[C@H]1[C@@H]2SCN12
0, 6, 15